Computed reactions, easiest found (gas phase, electronic energies; products apart; closed-shell steps only; from a machine-learned potential, ±0.7 kcal/mol)

reactant: C=C(N)C(CO)=C1OC(N)O1
product: C=C(N)C(=C=O)CO.NC=O
barrier: 19 kcal/mol
reaction energy: -8 kcal/mol

* * *

reactant: CCOC(CC)N(C)OC
product: CCO/C(CC)=N\C.CO
barrier: 59 kcal/mol
reaction energy: -24 kcal/mol

reactant: CCOC(CC)N(C)OC
product: C=NC(CC)OCC.CO
barrier: 61 kcal/mol
reaction energy: -16 kcal/mol

reactant: CCOC(CC)N(C)OC
product: CC.CCC(=O)N(C)OC
barrier: 103 kcal/mol
reaction energy: -10 kcal/mol